Isomers by computed energy, kcal/mol (gas phase, electronic energies; best shapes found; from a machine-learned potential)

isomer,energy
C=C1C=C(N)SC1O,0
C/C(=C\C#N)C(O)S,1 ± 1
C/C(C=S)=C/C(=N)O,3 ± 1
C=C(C=O)CC(=N)S,5 ± 1
C=C(C=C=N)C(O)S,27 ± 1

---

isomer,energy
CC(=N)/N=C/CBr,0
CC(=N)/N=C\CBr,2 ± 1
C=C/N=C(/C)NBr,27 ± 1

---

isomer,energy
C=C(Br)C(=O)CC,0
CC1(Br)CCC1=O,0
C=C(Br)/C(O)=C/C,9 ± 1

---

isomer,energy
CC[C@@H](C)C[Si@](C)(Cl)/C=C/N,0
C[C@@H]1[C@@H](C)[Si@](C)(CCl)C[C@@H]1N,28 ± 1
CC[C@@H](C)[Si@@](C)(/C=C/N)CCl,36 ± 1
CC[C@@H](C)[Si@](C)(CCl)CC=N,36 ± 1

---

isomer,energy
CC1=C(S)CN=C1,0
CC1C=NCC1=S,4 ± 1
CC1C=NC=C1S,6 ± 1
[C-]#[N+]CC(=S)CC,24 ± 1
C[C@@H]1C=[N+]=C[C@@H]1[S-],52 ± 2

---

isomer,energy
Nc1cncc(N)c1F,0
N=C1C=NCC(N)=C1F,22 ± 1
N=C1CN=CC(N)=C1F,24 ± 1
N#C/C=N\C/C(N)=C\F,42 ± 1
N=C1[C@@H]2N=C[C@@H](N)[C@]12F,64 ± 1

---

isomer,energy
COC(=C=N)C(=O)NCO,0
COC(=C=N)C(=O)OCN,5 ± 1
COC(=C=N)C1(O)NCO1,33 ± 1

---

isomer,energy
O=C1N=CC2=CCCSC12,0
N#CC1=C(C=O)SCCC1,0
N=CC1=CCCSC1=C=O,17 ± 1
N/C=C1\C=CCSC1=C=O,22 ± 1
[NH-]/C=C1\CCC=[S+]C1=C=O,65 ± 2

---

isomer,energy
CC(N)C(=S)C#N,0
C/C=C(\C#N)SN,2 ± 1
C/C=C1/SNC1=N,18 ± 1
N=C1CC=C1SN,26 ± 1
C=CC(=C=N)SN,29 ± 1
C=CC1(SN)C=N1,48 ± 1
C/C=C1\[C]NNS1,57 ± 1

---

isomer,energy
CC/C=C/C(C)=C/N,0
CC/C=C/C(C)=C\N,1 ± 1
CC/C=C/C(C)C=N,5 ± 1
C/C=C\[C@@H]1[C@H](C)[C@@H]1N,16 ± 1